Computed reactant, transition state and product (electronic energies, gas phase; machine-learned potential, ±6 kJ/mol)

CCOC[C@H]1O[C@H]2N[C@@H]12 → CCOC/C=C\NC=O

Start (Å)
C -0.24 -3.18 1.03
C -0.21 -2.22 -0.13
O 0.17 -0.95 0.36
C 0.23 0.02 -0.67
C 0.69 1.30 -0.04
O 0.94 2.35 -1.02
C 0.10 3.24 -0.28
N -1.26 2.78 -0.24
C -0.29 2.20 0.70
H -0.99 -2.86 1.76
H 0.73 -3.21 1.53
H -0.50 -4.18 0.69
H 0.52 -2.55 -0.88
H -1.18 -2.16 -0.62
H -0.75 0.14 -1.14
H 0.94 -0.28 -1.44
H 1.60 1.13 0.55
H 0.36 4.28 -0.26
H -1.48 2.18 -1.02
H -0.49 2.23 1.76

Saddle point (Å), 169 kJ/mol above the start
C -0.08 -3.38 0.40
C -0.00 -2.18 -0.51
O 0.30 -1.05 0.27
C 0.37 0.12 -0.51
C 0.67 1.28 0.42
O 1.01 2.45 -0.49
C -0.05 3.23 -0.28
N -1.14 2.72 0.31
C -0.43 1.84 1.24
H -0.85 -3.23 1.15
H 0.87 -3.53 0.91
H -0.31 -4.28 -0.17
H 0.77 -2.32 -1.28
H -0.96 -2.03 -1.03
H -0.58 0.30 -1.03
H 1.15 0.04 -1.27
H 1.58 1.09 0.99
H 0.01 4.23 -0.70
H -1.93 2.40 -0.23
H -0.08 2.41 2.11

Product (Å), -192 kJ/mol from the start
C 0.20 -3.55 -0.28
C 0.24 -2.11 -0.74
O 0.22 -1.28 0.40
C 0.30 0.09 0.04
C 0.30 0.88 1.30
O 0.71 2.65 -1.21
C -0.32 3.12 -0.77
N -0.85 2.85 0.46
C -0.24 2.09 1.47
H -0.69 -3.73 0.32
H 1.08 -3.77 0.33
H 0.20 -4.22 -1.14
H 1.14 -1.91 -1.33
H -0.62 -1.89 -1.38
H -0.56 0.36 -0.59
H 1.20 0.29 -0.55
H 0.78 0.42 2.15
H -0.94 3.83 -1.34
H -1.63 3.43 0.72
H -0.22 2.56 2.44

Bond lengths, start to saddle to product (Å; atoms in order): C5–O6 1.46, 1.52, 3.09; C7–C9 1.48, 2.09, 2.47